Computed barriers for different R in [R]CCOC(C)=O (loss of formaldehyde) (electronic energies, gas phase; products apart; closed-shell steps only; lowest routes found)

R = acetoxy: CC(=O)OCCOC(C)=O → C=O.CC(=O)COC(C)=O

| R | barrier (kJ/mol) | reaction energy (kJ/mol) |
|---|---|---|
| vinyl | 397 ± 1 | 134 ± 1 |
| trimethylsilyl | 398 ± 3 | 120 ± 3 |
| methoxymethyl | 404 ± 2 | 132 ± 2 |
| methyl | 405 ± 1 | 131 ± 1 |
| H | 408 ± 1 | 132 ± 1 |
| trifluoromethyl | 412 ± 3 | 142 ± 3 |
| fluoromethyl | 413 ± 2 | 134 ± 2 |
| acetoxy | 418 ± 2 | 140 ± 2 |